Lowest calculated barriers found (gas phase, no zero-point energy; reactants and products apart; closed-shell steps only; from a machine-learned potential)

Reactions of C[C@H]1CC(C=C=O)=C[C@@H](O)O1
- CC(O)C/C(C=C=O)=C\C=O: barrier 191 ± 2 kJ/mol; energy change 14 ± 2 kJ/mol

Reactions of C=C1CCCN=C1C(=O)Br
- C=C1CCC=[NH+]/C1=C(/[O-])Br: barrier 237 ± 3 kJ/mol; energy change 18 ± 3 kJ/mol
- CC1=C(C(=O)Br)N=CCC1: barrier 246 ± 3 kJ/mol; energy change -18 ± 3 kJ/mol
- C=C1CCC=N/C1=C(\O)Br: barrier 342 ± 3 kJ/mol; energy change 40 ± 3 kJ/mol
- [O-]/C(Br)=C1\C23CCC[N+]12C3: barrier 357 ± 3 kJ/mol; energy change 294 ± 3 kJ/mol
- C[C@]12C[C@H]1CN=C2C(=O)Br: barrier 377 ± 9 kJ/mol; energy change 25 ± 3 kJ/mol
- C=C1CCC=N/C1=C(/O)Br: barrier 398 ± 3 kJ/mol; energy change 57 ± 3 kJ/mol

Reactions of COC[C@](C)(Cl)[C@H](C)S
- COC/C(C)=C(\C)S.Cl: barrier 230 ± 3 kJ/mol; energy change 80 ± 3 kJ/mol
- COC[C@H](CCl)[C@H](C)S: barrier 304 ± 3 kJ/mol; energy change 24 ± 3 kJ/mol
- C=CC(C)(Cl)COC.S: barrier 328 ± 9 kJ/mol; energy change 98 ± 3 kJ/mol
- CC=S.COCC(C)Cl: barrier 350 ± 3 kJ/mol; energy change 101 ± 3 kJ/mol
- C.COCC(C)(Cl)C=S: barrier 388 ± 9 kJ/mol; energy change 95 ± 3 kJ/mol

Reactions of COC#CC1=C(C)CS1
- C=C(C)C(=S)C#COC: barrier 119 ± 3 kJ/mol; energy change -15 ± 3 kJ/mol
- COC1=C=C=C(C)CS1: barrier 286 ± 3 kJ/mol; energy change 86 ± 3 kJ/mol
- COC=C=C1SC=C1C: barrier 335 ± 3 kJ/mol; energy change -24 ± 3 kJ/mol

Reactions of CCS[C@H]1C[C@H](C)O1
- C=CSCC.CC=O: barrier 221 ± 2 kJ/mol; energy change 33 ± 2 kJ/mol
- C=CC.CCSC=O: barrier 259 ± 2 kJ/mol; energy change 4 ± 2 kJ/mol
- C=CCC(O)SCC: barrier 273 ± 2 kJ/mol; energy change -25 ± 2 kJ/mol
- C/C=C/C(O)SCC: barrier 386 ± 2 kJ/mol; energy change -29 ± 2 kJ/mol

Reactions of ClC1OCOCO1
- C=O.C=O.O=CCl: barrier 202 ± 2 kJ/mol; energy change 143 ± 2 kJ/mol

Reactions of C=NOC1=CC(C)(S)C1
- C#N.CC1(S)CC(=O)C1: barrier 103 ± 3 kJ/mol; energy change -168 ± 3 kJ/mol
- C=NOC(=C)/C=C(\C)S: barrier 135 ± 3 kJ/mol; energy change -28 ± 3 kJ/mol
- C=NO/C(C)=C/C(C)=S: barrier 278 ± 3 kJ/mol; energy change -53 ± 3 kJ/mol

Reactions of BrC(Br)=NC#CC1CC1
- BrC#[N+]/[C-]=C(\Br)C1CC1: barrier 200 ± 3 kJ/mol; energy change 111 ± 3 kJ/mol
- BrC(Br)=N[C]C1=CCC1: barrier 251 ± 3 kJ/mol; energy change 81 ± 3 kJ/mol
- BrC1(Br)CCC=C=C=N1: barrier 344 ± 3 kJ/mol; energy change 27 ± 3 kJ/mol
- BrC(Br)=N[C]C=C1CC1: barrier 347 ± 3 kJ/mol; energy change 118 ± 3 kJ/mol
- BrC(Br)N=C=C1[C@@H]2C[C@H]12: barrier 352 ± 3 kJ/mol; energy change 108 ± 3 kJ/mol

Reactions of C1CCPCC1.COC(=O)OP1OO1
- CO.O=C(OP1OO1)C1CCCCP1: barrier 338 ± 4 kJ/mol; energy change 23 ± 4 kJ/mol

Reactions of C[C@H]1C[C@]1(C)[C@@H](F)CN
- C[C@H]1C[C@]1(C)[C-](F)C[NH3+]: barrier 303 ± 3 kJ/mol; energy change 295 ± 3 kJ/mol
- CCC/C(C)=C(\F)CN: barrier 330 ± 9 kJ/mol; energy change -17 ± 3 kJ/mol

Reactions of CC1=CC[C@](N)(OP)[C@@H]1C
- CC1=CCC(=N)C1C.OP: barrier 162 ± 3 kJ/mol; energy change 57 ± 3 kJ/mol
- CC1=CCC(OP)=C1C.N: barrier 303 ± 3 kJ/mol; energy change 67 ± 3 kJ/mol
- CC1=CC=C(OP)C1C.N: barrier 306 ± 3 kJ/mol; energy change 76 ± 3 kJ/mol
- C=C[C@@H](C)[C@@H](C)C(=N)OP: barrier 308 ± 3 kJ/mol; energy change 37 ± 3 kJ/mol
- CC/C(C)=C\CC(=N)OP: barrier 389 ± 3 kJ/mol; energy change 26 ± 3 kJ/mol
- C/C=C(/C)C(C)C(=N)OP: barrier 393 ± 3 kJ/mol; energy change 29 ± 3 kJ/mol

Reactions of CC1=C(O)CNS1
- CC1=S=NCC1O: barrier 244 ± 2 kJ/mol; energy change 74 ± 2 kJ/mol
- CC1SNCC1=O: barrier 275 ± 2 kJ/mol; energy change -47 ± 2 kJ/mol
- CNSC(C)=C=O: barrier 364 ± 2 kJ/mol; energy change 31 ± 2 kJ/mol